Isomers by computed energy, kcal/mol (gas phase, no zero-point energy; best shapes found)

CC1=NC(N)(O)CCC1=O  0.0
CC1=C(O)C(N)CC(O)=N1  4.9 ± 0.7
CC1=NC(N)(O)CC=C1O  9.5 ± 0.7
CC(=N)/C(O)=C\CC(=N)O  17.8 ± 0.7

CNSCC(=O)C(=O)O  0.0
CN1SCC1(O)C(=O)O  5.4 ± 0.6
C[NH+]1SCC1(O)C(=O)[O-]  13.9 ± 0.6
C=NSCC(O)=C(O)O  20.8 ± 0.6
CN1SCC12OC2(O)O  36.5 ± 0.6

CO[C@]1(F)CCC[C@H](C)O1  0.0
C/C=C/CCC(O)(F)OC  15.2 ± 0.7
C=CCCCC(O)(F)OC  18.0 ± 0.7
CO/C(F)=C/CCC(C)O  29.6 ± 0.7

CSCC1=C(C)C1(C)F  0.0
CSCC1=C(F)C1(C)C  16.2 ± 0.6
CSCC([C]F)=C(C)C  28.9 ± 0.6

S/N=C\C1=CC2NC2=C=N1  0.0
S=N/C=C1\CC2NC2=C=N1  12.1 ± 2.1
C1=NS[C@]23N[C@@H]2C[C@]12N=C23  40.8 ± 2.1
S=NC1[NH+]2C3=C4[N-]C41CC32  51.4 ± 2.1

C/N=C/C(C)NC  0.0
CN/C=C(\C)NC  3.2 ± 0.5
C/N=[C-]/C(C)[NH2+]C  61.4 ± 0.5

C[N+](C)=CC(=C=N)[N+](=O)[O-]  0.0
C[N+](C)=CC(C#N)[N+](=O)[O-]  2.3 ± 0.7
[CH2-]/[N+](C)=C\C(C#[NH+])[N+](=O)[O-]  43.6 ± 0.7

CO[C@H]1C[C@@H](O)[C@H](C=S)C1  0.0
C=C(C=S)C(O)CCOC  13.5 ± 0.7
COCC[C@H]1O[C@@]1(C)C=S  24.7 ± 0.7

CC(N)C(=S)SC(=O)NC=O  0.0
C[C@@H]1N[C@@](O)([C@H]2NO2)SC1=S  58.0 ± 0.8
C[C@H](N)C(=S)SC(=O)[C@H]1NO1  71.9 ± 0.8

CC(/C=N/N)CN  0.0
CC(CN)CN=N  5.9 ± 0.5
CC1CNNNC1  14.1 ± 0.5
CC1CNN(N)C1  15.6 ± 0.5